Easiest reactions found, calculated (electronic energies, gas phase; products apart; closed-shell steps only)

reaction, reaction energy, barrier (eV)
C=C(O)CC(O)/C=N\CC >> C=C1C[C@@H](O)[C@H](NCC)O1  -0.59 ± 0.03  1.82 ± 0.03
CN1CCP(=[NH2+])=C1[O-] >> C[NH+]1CC=P(N)=C1[O-]  2.83 ± 0.02  3.48 ± 0.02
CN1CCP(=[NH2+])=C1[O-] >> C/N=C/CP(=[NH2+])=C[O-]  1.28 ± 0.02  3.62 ± 0.03
CN1CCP(=[NH2+])=C1[O-] >> CCN(C)C([O-])=P#[NH+]  1.19 ± 0.02  3.79 ± 0.02
CN1CCP(=[NH2+])=C1[O-] >> C/N=C(\[O-])P=[NH2+].C=C  3.23 ± 0.02  4.02 ± 0.09
C=C=C(S)C(=C)C(=C)C >> C=CC(=S)C(=C)C(=C)C  -0.73 ± 0.03  1.93 ± 0.03
C=C=C(S)C(=C)C(=C)C >> C=C=C1SC1(C)C(=C)C  0.13 ± 0.03  2.17 ± 0.09
C=C=C(S)C(=C)C(=C)C >> C=C=C(C)C.C=C=C=S  1.59 ± 0.03  2.23 ± 0.03
CCN1COC1O >> C=O.CC/N=C\O  0.32 ± 0.02  1.67 ± 0.02
CCN1COC1O >> CCNCOC=O  -0.89 ± 0.02  1.69 ± 0.02
CCN1COC1O >> C=O.CC/N=C/O  0.16 ± 0.02  1.73 ± 0.02
CCN1COC1O >> C=NCC.O=CO  -0.35 ± 0.02  1.79 ± 0.02
CCN1COC1O >> CCN(C=O)CO  -1.17 ± 0.02  1.93 ± 0.02
CCN1COC1O >> C=C.OC1NCO1  1.02 ± 0.02  3.46 ± 0.02